Isomers, calculated energies in eV (gas phase, no zero-point energy; best shapes found; ±0.02 eV)

isomer,energy
C[C@@H](F)[C@@](C)(S)CC=S,0.00
C[C@@H](F)[C@@](C)(S)/C=C/S,0.05
C/C(=C/C(S)S)C(C)F,0.13

isomer,energy
C=CC(=N)N=N,0.00
C=C1NN=C1N,0.19
C=C=C(N)N=N,0.67

isomer,energy
C#C/C=C(/C#C)C(=O)O,0.00
C#CC(=C=O)C=C=CO,0.96
C=C=C1C=C=COC1=O,0.97
C#CC1=C(O)OC=C=C1,1.42

isomer,energy
C/C=C(\C)C(C)C[SiH2]O,0.00
C/C(O[SiH3])=C(\C)C(C)C,0.65
CC(=O)[C@@H](C)[C@H](C)C[SiH3],1.13
C/C(O)=C(\C)C(C)C[SiH3],1.59